Computed activation energies (gas phase, electronic energies; relative to separate molecules; closed-shell steps only; from a machine-learned potential)

CSC1=C(C)C(C)ON1C
  C/N=C(/SC)C(C)(C)C=O   barrier 47 ± 2 kcal/mol
  C=N/C(SC)=C(/C)C(C)O   barrier 56 ± 1 kcal/mol

---

CN(C#N)OCN=S
  CN=C=N.O=CN=S   barrier 30 ± 2 kcal/mol
  CN(C#N)O/C=N/S   barrier 49 ± 2 kcal/mol  ([1,3] hydrogen shift)

---

C=CC(O)N=N.O=C=C1CC1F
  N=N/C(O)=C\CC(=O)[C@H]1C[C@@H]1F   barrier 29 ± 1 kcal/mol  (addition)
  N=N/C(O)=C/C/C(O)=C1/CC1F   barrier 31 ± 1 kcal/mol  (addition)
  C=C[C@H](O)N(N)C(=O)C1=C[C@H]1F   barrier 37 ± 1 kcal/mol  (addition)
  N=NC(O)CCC(=O)C1=C(F)C1   barrier 41 ± 1 kcal/mol  (addition)
  C=C/C(O)=N\N[C@]1(C=O)C[C@H]1F   barrier 43 ± 1 kcal/mol  (addition)

---

C#CC(=C)NCC
  C=C=C=C.CC=N   barrier 52 ± 1 kcal/mol
  C#CC(C)=N.C=C   barrier 56 ± 1 kcal/mol  (loss of ethylene)
  C#C/C(C)=N\CC   barrier 62 ± 1 kcal/mol  ([1,3] hydrogen shift)
  C=C1CCNC1=C   barrier 71 ± 2 kcal/mol
  C=C=C1CCCN1   barrier 75 ± 2 kcal/mol
  C#C[C-](C)/[NH+]=C\C   barrier 76 ± 1 kcal/mol  ([1,4] hydrogen shift)
  C#CC(=C)N.C=C   barrier 80 ± 1 kcal/mol  (loss of ethylene)

---

O=C=C(C(=S)Br)C1NC1=O
  N=C1C=C(C(=S)Br)C(=O)O1   barrier 14 ± 1 kcal/mol  ([3,3] sigmatropic shift)
  N=CC(=C=O)C(=S)Br.[C-]#[O+]   barrier 34 ± 1 kcal/mol  (retro-[2+1] cycloaddition)
  O=C=C(C(=S)Br)C1N=C1O   barrier 71 ± 1 kcal/mol  ([1,3] hydrogen shift)

---

N[C@H]1COB([C@H](N)O)S1
  N.NC1COB(C=O)S1   barrier 42 ± 1 kcal/mol  (loss of ammonia)
  N=CB1OCC(N)S1.O   barrier 56 ± 1 kcal/mol  (loss of water)
  N.NC(O)B1OC=CS1   barrier 75 ± 1 kcal/mol  (loss of ammonia)

---

CCCON(C)C
  C=NC.CCCO   barrier 59 ± 1 kcal/mol
  CCC=O.CNC   barrier 75 ± 2 kcal/mol  (loss of dimethylamine)

---

O/C=C/C=N/[C@H]1C[C@@H]1O
  O=CC/C=N/C/C=C/O   barrier 57 ± 1 kcal/mol
  O=CCC/N=C/C=C/O   barrier 57 ± 2 kcal/mol
  O=C/C=C/N[C@H]1C[C@@H]1O   barrier 72 ± 1 kcal/mol  ([1,5] hydrogen shift)
  CC(C=O)/N=C/C=C/O   barrier 74 ± 1 kcal/mol
  O.O/C=C/C=N/C1C=C1   barrier 84 ± 1 kcal/mol  (loss of water)

---

CCC/C=C(\C)[SiH3]
  C=C.C=CC(C)[SiH3]   barrier 61 ± 1 kcal/mol  (loss of ethylene)
  C=CC(=C)[SiH3].CC   barrier 77 ± 2 kcal/mol  (loss of ethane)
  C/C=C(\C)[SiH3].C=C   barrier 82 ± 2 kcal/mol  (loss of ethylene)
  CC1([SiH3])CCCC1   barrier 105 ± 1 kcal/mol

---

CON/C(NC[SiH2]C)=C(\C)Cl
  C=O.C[SiH2]CNC(=N)C(C)Cl   barrier 24 ± 1 kcal/mol  (loss of formaldehyde)
  C/C(Cl)=C1/NC[SiH](C)N1.CO   barrier 37 ± 2 kcal/mol  (loss of methanol)
  C=C=C(NC[SiH2]C)NOC.Cl   barrier 73 ± 1 kcal/mol  (loss of hydrogen chloride)

---

NC1=C(CO)C(=S)C1
  C=C(N)C(=C=S)CO   barrier 29 ± 1 kcal/mol  (ring opening)
  C=C1SC1([C]N)CO   barrier 55 ± 1 kcal/mol  ([2,3] sigmatropic shift)
  N=C1CC(S)=C1CO   barrier 75 ± 1 kcal/mol  ([1,5] hydrogen shift)
  NC1=C(CO)C(S)=C1   barrier 76 ± 1 kcal/mol  ([1,3] hydrogen shift)
  C=C1C(=S)C=C1N.O   barrier 78 ± 1 kcal/mol  (loss of water)
  CC(=S)C(=C=N)CO   barrier 88 ± 1 kcal/mol

---

CC1=C(N)S1.COC(S)C#N
  CO[C@H](S)C1=N[C@]1(C)C(N)=S   barrier 5 ± 1 kcal/mol
  CO[C@H](S)C1=N[C@@]1(C)C(N)=S   barrier 6 ± 1 kcal/mol